Loss of acetylene: 9 computed examples (electronic energies, gas phase; products apart; closed-shell steps only; from a machine-learned potential, ±0.6 kcal/mol)

barrier, reaction energy in kcal/mol
C=CC(BC)=C=CO → C#C.CBC#CCO: 72.2, 37.1
C=CC([SiH3])/C(C)=C(/C)N → C#C.C/C(=C\[SiH3])C(C)N: 74.1, 42.4
C=CC(N)(N)C=C → C#C.CC=C(N)N: 70.3, 29.8
C#CN(N)[C]C1=CC1 → C#C.N=N[C]C1=CC1: 49.1, -2.3
C=CC(Br)(C=O)CF → C#C.O/C=C(\Br)CF: 75.3, 42.5
C#CC(C)(O)NC → C#C.CNC(C)=O: 48.7, -4.0
C#CC1(O)CCONO1 → C#C.O=C1CCONO1: 65.8, 3.2
C=CN1C=C1CN → C#C.NCC1C=N1: 46.2, 5.8
C=CN1C=C1CN → C#C.NCC1=NC1: 42.8, 2.1